Calculated reactions (electronic energies, gas phase; closed-shell steps only)

From CNCCN(C)C=N
1. CN1CCN(C)C1N; Ea = 221 ± 2 kJ/mol
2. C#N.CNCCNC; Ea = 282 ± 2 kJ/mol  (loss of hydrogen cyanide)
3. C/N=C\N.C=CNC; Ea = 303 ± 2 kJ/mol
4. C#N.C=NCCNC.[H][H]; Ea = 367 ± 2 kJ/mol
5. C=NC.CN(C)C=N; Ea = 459 ± 2 kJ/mol

From C=CCC1CC(=O)NC1=O
1. C=CCC1CC(=O)N=C1O; Ea = 231 ± 3 kJ/mol  ([1,3] hydrogen shift)
2. C=CCOC1=CCC(=O)N1; Ea = 239 ± 3 kJ/mol  ([3,3] sigmatropic shift)
3. C[C@@H]1C[C@@H]2CC(=O)N=C2O1; Ea = 280 ± 3 kJ/mol
4. C=C.C=C1CC(=O)NC1=O; Ea = 299 ± 3 kJ/mol  (loss of ethylene)
5. O=C1N=C2CC1CCCO2; Ea = 315 ± 3 kJ/mol
6. C[C@@H]1C[C@]12CC(=O)NC2=O; Ea = 319 ± 9 kJ/mol
7. C[C@@H]1C[C@H]2CC(=NC2=O)O1; Ea = 322 ± 3 kJ/mol
8. O=C1C[C@@H]2C=CC[C@]2(O)N1; Ea = 325 ± 9 kJ/mol
9. O=C1CC2CCCOC2=N1; Ea = 326 ± 3 kJ/mol
10. C=CCC1C=C(O)NC1=O; Ea = 331 ± 3 kJ/mol  ([1,3] hydrogen shift)
11. C=CCC(C=C=O)C(N)=O; Ea = 351 ± 3 kJ/mol
12. C=C/C=C/CC(=O)NC=O; Ea = 391 ± 3 kJ/mol
13. C=CCCCC(=O)N=C=O; Ea = 451 ± 3 kJ/mol
14. C=CCC(C)C(=O)N=C=O; Ea = 460 ± 3 kJ/mol

From CC1CCCC1=S
1. CC1=C(S)CCC1; Ea = 212 ± 2 kJ/mol
2. CC1CCC=C1S; Ea = 225 ± 2 kJ/mol
3. C=CCCCC=S; Ea = 293 ± 2 kJ/mol
4. S[C@@]12CCC[C@@H]1C2; Ea = 302 ± 2 kJ/mol

From O/N=C(\F)Cl
1. F.[O-][N+]#CCl; Ea = 226 ± 2 kJ/mol  (loss of hydrogen fluoride)
2. [O-]/[NH+]=C(\F)Cl; Ea = 258 ± 2 kJ/mol  ([1,2] hydrogen shift)
3. O/C(F)=N/Cl; Ea = 336 ± 2 kJ/mol